Calculated barriers (gas phase, electronic energies; from a machine-learned potential)

product, barrier (kJ/mol)

C=C=C(S)OCC=C
C=CCC(=C)C(=O)S	88 ± 2
C=C=C.C=CC(=O)S	205 ± 2
C=CCOC1=C(C)S1	208 ± 2

FC(=S)[C@@]12C[C@@H]1S2
C=C(C=S)C(F)=S	121 ± 9
C=CC(=S)C(F)=S	125 ± 9
FC(=S)C1CC1=S	218 ± 2